COCOCC(=O)O with 11 partners: lowest calculated barriers found (gas phase, no zero-point energy; reactants and products apart; closed-shell steps only; machine-learned potential)

| partner | products | barrier (kcal/mol) | reaction energy (kcal/mol) |
|---|---|---|---|
| acetic acid | COCOCC(=O)OC(C)(O)O | 13.5 ± 0.5 | 0.6 ± 0.5 |
| formic acid | COCOCC(O)(O)OC=O | 17.7 ± 0.5 | 2.8 ± 0.4 |
| hydrogen bromide | COCOCC(O)(O)Br | 23.5 ± 0.6 | -1.6 ± 0.7 |
| hydrogen chloride | COCOCC(O)(O)Cl | 28.9 ± 0.6 | 3.4 ± 0.6 |
| cyclopentadiene | COCOC[C@]1(O)O[C@@H]2C=C[C@H]1C2 | 35.5 ± 0.5 | 1.2 ± 0.6 |
| pyrrole | COCOCC(=O)OC1CC=CN1 | 37.0 ± 0.9 | 7.0 ± 0.9 |
| methanol | COCOCC(O)(O)OC | 37.4 ± 0.4 | -3.1 ± 0.4 |
| methanethiol | COCOCC(O)(O)SC | 41.8 ± 0.7 | 0.8 ± 0.7 |
| hydrogen fluoride | COCOCC(=O)F.O | 41.9 ± 0.6 | 4.6 ± 0.6 |
| nitrone | COC(CN(C)O)OCC(=O)O | 53.1 ± 0.8 | -21.8 ± 0.8 |
| trimethylphosphine | COCOCC(=O)CP(C)C.O | 79.1 ± 0.8 | 5.5 ± 0.8 |